Loss of hydrogen sulfide, calculated barrier and reaction energy (gas phase, electronic energies; products apart; closed-shell steps only; machine-learned potential)

barrier, reaction energy in kcal/mol
- C=CSC(N)(S)CC → C=CSC(=N)CC.S: 40 ± 1, +11 ± 1
- N#CC1(S)CCN1 → N#CC1=NCC1.S: 46 ± 1, +16 ± 1
- C[C@@H](Br)[C@](C)(O)S → CC(=O)C(C)Br.S: 47 ± 1, +9 ± 1
- C[C@@](S)(CO)[C@@]1(N)C=N1 → C=C(CO)C1(N)C=N1.S: 59 ± 1, +21 ± 1
- C[C@@H]1CO[C@@]1(S)CF → CC1CO/C1=C/F.S: 62 ± 1, +25 ± 1
- O=CC#CC(S)CS → O=C=C=C=CCS.S: 66 ± 1, +22 ± 1
- CC(F)(S)CCCN → C/C(F)=C/CCN.S: 67 ± 1, +20 ± 1
- CC(F)(S)CCCN → C=C(F)CCCN.S: 69 ± 1, +22 ± 1
- CC(F)(S)CCCN → C/C(F)=C\CCN.S: 69 ± 1, +20 ± 1
- CC(Cl)(CCS)[SiH2]O → C=CC(C)(Cl)[SiH2]O.S: 73 ± 1, +20 ± 1
- CC[C@@]1(S)C[C@H]1Br → CCC1=CC1Br.S: 82 ± 2, +38 ± 1
- CC[C@@]1(S)C[C@H]1Br → C/C=C1/CC1Br.S: 82 ± 1, +31 ± 1